Easiest reactions found, calculated (electronic energies, gas phase; reactants and products apart; from a machine-learned potential)

O=C(S)C(Cl)C/N=C(/O)S
- OC(=S)C(Cl)C/N=C(/O)S: barrier 1.40 ± 0.03 eV, ΔE 0.08 ± 0.03 eV
- O=C(S)NCC(Cl)C(=O)S: barrier 1.51 ± 0.03 eV, ΔE -0.63 ± 0.03 eV
- O=C=NCC(Cl)C(=O)S.S: barrier 1.88 ± 0.03 eV, ΔE 0.13 ± 0.03 eV
- O.O=C(S)C(Cl)CN=C=S: barrier 1.88 ± 0.03 eV, ΔE 0.25 ± 0.03 eV
- Cl.O=C(S)/C=C/N=C(/O)S: barrier 2.71 ± 0.03 eV, ΔE 0.42 ± 0.03 eV

---

C/C=C/O.O=[O+][O-]
- C[C@@H]1OOO[C@H]1O: barrier -0.01 ± 0.02 eV, ΔE -2.71 ± 0.01 eV
- O/C=C/COOO: barrier 0.72 ± 0.09 eV, ΔE -1.92 ± 0.01 eV